Computed reactions, easiest found (gas phase, electronic energies; products apart; closed-shell steps only)

{
  "reactant": "CC(=O)O[C@H](O)[C@H](O)CCC(=O)O",
  "reactions_kcal_mol": [
    {
      "product": "CC(=O)O[C@H](O)[C@H]1CCC(O)(O)O1",
      "reaction_energy": 8.5,
      "barrier": 46.0,
      "error": 0.5
    },
    {
      "product": "CC=O.O=C(O)CCC(O)C(=O)O",
      "reaction_energy": 14.5,
      "barrier": 70.4,
      "error": 0.5,
      "type": "loss of acetaldehyde"
    },
    {
      "product": "C=C(O)C(O)OC(C)=O.C=C(O)O",
      "reaction_energy": 48.7,
      "barrier": 77.8,
      "error": 0.5
    },
    {
      "product": "CC(=O)OC(O)/C=C\\CC(=O)O.O",
      "reaction_energy": 20.2,
      "barrier": 79.1,
      "error": 0.5,
      "type": "loss of water"
    },
    {
      "product": "CC[C@@H](O)[C@@H](O)OC(C)=O.O=C=O",
      "reaction_energy": -4.3,
      "barrier": 80.1,
      "error": 0.5,
      "type": "loss of carbon dioxide"
    },
    {
      "product": "CC(=O)O/C=C(\\O)CCC(=O)O.O",
      "reaction_energy": 17.8,
      "barrier": 86.9,
      "error": 0.6,
      "type": "loss of water"
    }
  ]
}

{
  "reactant": "CP(C)C[C@H](O)[C@@H](O)CCl",
  "reactions_kcal_mol": [
    {
      "product": "C=C(O)C(O)CP(C)C.Cl",
      "reaction_energy": 15.9,
      "barrier": 65.8,
      "error": 0.7,
      "type": "loss of hydrogen chloride"
    },
    {
      "product": "CP(C)C/C(O)=C\\CCl.O",
      "reaction_energy": 11.2,
      "barrier": 78.0,
      "error": 0.7,
      "type": "loss of water"
    },
    {
      "product": "C[C@H](O)[C@H](CCl)OP(C)C",
      "reaction_energy": -8.0,
      "barrier": 86.2,
      "error": 0.7
    },
    {
      "product": "CCl.CP(C)CC(O)C=O",
      "reaction_energy": 18.5,
      "barrier": 93.1,
      "error": 0.7,
      "type": "loss of chloromethane"
    }
  ]
}

{
  "reactant": "C[C@H](O)[C@H](O)Br",
  "reactions_kcal_mol": [
    {
      "product": "Br.CC(O)C=O",
      "reaction_energy": 14.8,
      "barrier": 31.9,
      "error": 0.5,
      "type": "loss of hydrogen bromide"
    },
    {
      "product": "Br.C[C@@H]1O[C@H]1O",
      "reaction_energy": 31.9,
      "barrier": 43.7,
      "error": 0.5,
      "type": "loss of hydrogen bromide"
    },
    {
      "product": "Br.C/C(O)=C\\O",
      "reaction_energy": 24.9,
      "barrier": 46.0,
      "error": 0.5,
      "type": "loss of hydrogen bromide"
    },
    {
      "product": "CC(Br)C(O)O",
      "reaction_energy": -3.1,
      "barrier": 54.5,
      "error": 0.5
    },
    {
      "product": "C=CC(O)Br.O",
      "reaction_energy": 19.4,
      "barrier": 74.3,
      "error": 0.4,
      "type": "loss of water"
    },
    {
      "product": "C/C=C(\\O)Br.O",
      "reaction_energy": 17.8,
      "barrier": 79.9,
      "error": 0.4,
      "type": "loss of water"
    },
    {
      "product": "CC(O)C(=O)Br.[H][H]",
      "reaction_energy": 22.3,
      "barrier": 90.1,
      "error": 0.4,
      "type": "loss of hydrogen"
    },
    {
      "product": "CC(=O)C(O)Br.[H][H]",
      "reaction_energy": 23.7,
      "barrier": 95.4,
      "error": 0.4,
      "type": "loss of hydrogen"
    }
  ]
}

{
  "reactant": "C#C[C@H](O)[C@@H](C)O",
  "reactions_kcal_mol": [
    {
      "product": "C=C=CO.CC=O",
      "reaction_energy": 15.8,
      "barrier": 45.9,
      "error": 0.3,
      "type": "loss of acetaldehyde"
    },
    {
      "product": "C#C/C(O)=C/C.O",
      "reaction_energy": 9.2,
      "barrier": 72.7,
      "error": 0.3,
      "type": "loss of water"
    },
    {
      "product": "C#CC(O)C=C.O",
      "reaction_energy": 18.7,
      "barrier": 76.1,
      "error": 0.3,
      "type": "loss of water"
    },
    {
      "product": "C=C1O[C@H](C)[C@H]1O",
      "reaction_energy": -8.8,
      "barrier": 77.1,
      "error": 0.3
    },
    {
      "product": "C#CC(O)(O)CC",
      "reaction_energy": -4.4,
      "barrier": 101.4,
      "error": 0.3
    }
  ]
}